Reactions found by calculation (electronic energies, gas phase; reactants and products apart; closed-shell steps only; machine-learned potential)

CC[OH:3].C[C:1](c1ccc(N)cc1)=[C:2]=O>>CC[O:3][C:1](C)(c1ccc(N)cc1)[CH:2]=O
broken O3-H4; formed C1-O3, C2-H4
barrier 64 ± 1 kcal/mol   ΔE = -16 ± 1 kcal/mol

CC(Br)=[C:1]=[O:2].CC[OH:3]>>CC[O:3]/[C:1](=C(/C)Br)[OH:2]
broken O3-H4; formed C1-O3, O2-H4
barrier 25 ± 1 kcal/mol   ΔE = -18 ± 1 kcal/mol

CC[OH:3].C[C:1](Br)=[C:2]=O>>CC[O:3][C:2](=O)[CH:1](C)Br
broken O3-H4; formed C1-H4, C2-O3
barrier 33 ± 1 kcal/mol   ΔE = -46 ± 1 kcal/mol

C[C:1](Br)=[C:2]=O.OC[CH3:3]>>C[CH:1](Br)[C:2](=O)[CH2:3]CO
broken C3-H4; formed C1-H4, C2-C3
barrier 57 ± 1 kcal/mol   ΔE = -36 ± 1 kcal/mol

C[C:1](Br)=[C:2]=O.C[CH2:3][OH:4]>>C[C:1](Br)([C:2](=O)[OH:4])[CH2:3]C
broken C3-O4; formed C1-C3, C2-O4
barrier 61 ± 2 kcal/mol   ΔE = -56 ± 1 kcal/mol

CC(C1CO1)=[C:1]=[O:2].CC[OH:3]>>CC[O:3]/[C:1](=C(\C)C1CO1)[OH:2]
broken O3-H4; formed C1-O3, O2-H4
barrier 28 ± 1 kcal/mol   ΔE = -20 ± 1 kcal/mol

CC[OH:3].C[C:1](C1CO1)=[C:2]=O>>CC[O:3][C:2](=O)[C@@H:1](C)[C@@H]1CO1
broken O3-H4; formed C1-H4, C2-O3
barrier 38 ± 1 kcal/mol   ΔE = -42 ± 1 kcal/mol

C[C:1](C1CO1)=[C:2]=O.C[CH2:3][OH:4]>>C[C@:1]([C@@H]1CO1)([C:2](=O)[OH:4])[CH2:3]C
broken C3-O4; formed C1-C3, C2-O4
barrier 57 ± 2 kcal/mol   ΔE = -49 ± 1 kcal/mol

CC[OH:3].C[C:1](C1CO1)=[C:2]=O>>CC[O:3][C@H:1](C)[C@@H]1CO1.[O+]#[C-:2]
broken C1-C2, O3-H4; formed C1-O3, C1-H4
barrier 63 ± 1 kcal/mol   ΔE = -17 ± 1 kcal/mol

CC[OH:3].C[C:1](C1CO1)=[C:2]=O>>CC[O:3][C@@:1](C)([C@@H]1CO1)[CH:2]=O
broken O3-H4; formed C1-O3, C2-H4
barrier 70 ± 1 kcal/mol   ΔE = -17 ± 1 kcal/mol

CC(Cc1ccccc1)=[C:1]=[O:2].CC[OH:3]>>CC[O:3]/[C:1](=C(/C)Cc1ccccc1)[OH:2]
broken O3-H4; formed C1-O3, O2-H4
barrier 30 ± 1 kcal/mol   ΔE = -15 ± 1 kcal/mol

CC[OH:3].C[C:1](Cc1ccccc1)=[C:2]=O>>CC[O:3][C:2](=O)[CH:1](C)Cc1ccccc1
broken O3-H4; formed C1-H4, C2-O3
barrier 41 ± 1 kcal/mol   ΔE = -42 ± 1 kcal/mol

CC(=C=O)C[c:1]1cccc[cH:2]1.CC[OH:3]>>CC[O:3][C:1]1(CC(C)=C=O)C=CC=C[CH2:2]1
broken O3-H4; formed C1-O3, C2-H4
barrier 68 ± 1 kcal/mol   ΔE = +17 ± 1 kcal/mol

CC[OH:3].O=[C:2]=[CH:1]Cc1ccccc1>>CC[O:3][C:2](=O)[CH2:1]Cc1ccccc1
broken O3-H4; formed C1-H4, C2-O3
barrier 36 ± 1 kcal/mol   ΔE = -43 ± 1 kcal/mol

CC[OH:4].O=[C:2]=C[CH2:1][Cl:3]>>CC[O:4][C:2](=O)C=[CH2:1].[ClH:3]
broken C1-Cl3, O4-H5; formed C2-O4, Cl3-H5
barrier 9 ± 1 kcal/mol   ΔE = -25 ± 1 kcal/mol

CC[OH:3].ClCC=[C:1]=[O:2]>>CC[O:3]/[C:1](=C/CCl)[OH:2]
broken O3-H4; formed C1-O3, O2-H4
barrier 26 ± 1 kcal/mol   ΔE = -19 ± 1 kcal/mol

CC[OH:3].ClCC=[C:1]=[O:2]>>CC[O:3]/[C:1](=C\CCl)[OH:2]
broken O3-H4; formed C1-O3, O2-H4
barrier 29 ± 1 kcal/mol   ΔE = -16 ± 1 kcal/mol

CC[OH:3].O=[C:2]=[CH:1]CCl>>CC[O:3][C:2](=O)[CH2:1]CCl
broken O3-H4; formed C1-H4, C2-O3
barrier 38 ± 1 kcal/mol   ΔE = -43 ± 1 kcal/mol

O=[C:2]=[CH:1]CCl.OC[CH3:3]>>O=[C:2]([CH2:1]CCl)[CH2:3]CO
broken C3-H4; formed C1-H4, C2-C3
barrier 57 ± 1 kcal/mol   ΔE = -32 ± 1 kcal/mol

CC[OH:3].COC(C)=[C:1]=[O:2]>>CC[O:3]/[C:1](=C(\C)OC)[OH:2]
broken O3-H4; formed C1-O3, O2-H4
barrier 24 ± 1 kcal/mol   ΔE = -25 ± 1 kcal/mol

CC[OH:3].CO[C:1](C)=[C:2]=O>>CC[O:3][C:2](=O)[CH:1](C)OC
broken O3-H4; formed C1-H4, C2-O3
barrier 31 ± 1 kcal/mol   ΔE = -50 ± 1 kcal/mol

CC[OH:3].C[C:1](C1CCC1)=[C:2]=O>>CC[O:3][CH:1](C)C1CCC1.[O+]#[C-:2]
broken C1-C2, O3-H4; formed C1-O3, C1-H4
barrier 62 ± 1 kcal/mol   ΔE = -17 ± 1 kcal/mol

FCCC=[C:1]=[O:2].[O+](=[CH2:3])[O-:4]>>FCC/C=[C:1]1\[O:2][CH2:3]O[O:4]1
formed C1-O4, O2-C3
barrier -3 ± 1 kcal/mol   ΔE = -54 ± 1 kcal/mol

FCCC=[C:1]=[O:2].[O+](=[CH2:3])[O-:4]>>FCC/C=[C:1]1/[O:2][CH2:3]O[O:4]1
formed C1-O4, O2-C3
barrier -2 ± 1 kcal/mol   ΔE = -54 ± 1 kcal/mol

O=[C:2]=[CH:1]CCF.[O+](=[CH2:3])[O-:4]>>O=[C:2]1[CH:1](CCF)[CH2:3]O[O:4]1
formed C1-C3, C2-O4
barrier -1 ± 1 kcal/mol   ΔE = -85 ± 1 kcal/mol

O=C=C[CH2:1]CF.[O+](=[CH2:2])[O-:3]>>O=C=C[CH:1](CF)[CH2:2]O[OH:3]
broken C1-H4; formed C1-C2, H4-O3
barrier 28 ± 1 kcal/mol   ΔE = -53 ± 1 kcal/mol

CC=[C:1]=[O:2].[O+](=[CH2:3])[O-:4]>>C/C=[C:1]1\[O:2][CH2:3]O[O:4]1
formed C1-O4, O2-C3
barrier -3 ± 1 kcal/mol   ΔE = -54 ± 1 kcal/mol

C[CH:1]=[C:2]=O.[O+](=[CH2:3])[O-:4]>>C[CH:1]1[C:2](=O)[O:4]O[CH2:3]1
formed C1-C3, C2-O4
barrier 0 ± 1 kcal/mol   ΔE = -84 ± 1 kcal/mol

C[CH:1]=[C:2]=O.[O+](=[CH2:3])[O-:4]>>C[CH:1]1[C:2](=O)[CH2:3]O[O:4]1
formed C1-O4, C2-C3
barrier 9 ± 1 kcal/mol   ΔE = -69 ± 1 kcal/mol

C=[O+:3][O-:4].C[CH:1]=[C:2]=O>>C=[O:3].C[CH:1]1[C:2](=O)[O:4]1
broken O3-O4; formed C1-O4, C2-O4
barrier 11 ± 2 kcal/mol   ΔE = -89 ± 1 kcal/mol

C[Si](C)(C)CC=[C:1]=[O:2].[O+](=[CH2:3])[O-:4]>>C[Si](C)(C)C/C=[C:1]1\[O:2][CH2:3]O[O:4]1
formed C1-O4, O2-C3
barrier -4 ± 1 kcal/mol   ΔE = -55 ± 1 kcal/mol

C[Si](C)(C)CC=[C:1]=[O:2].[O+](=[CH2:3])[O-:4]>>C[Si](C)(C)C/C=[C:1]1/[O:2][CH2:3]O[O:4]1
formed C1-O4, O2-C3
barrier -4 ± 1 kcal/mol   ΔE = -55 ± 1 kcal/mol

C[Si](C)(C)C[CH:1]=[C:2]=O.[O+](=[CH2:3])[O-:4]>>C[Si](C)(C)C[CH:1]1[C:2](=O)[CH2:3]O[O:4]1
formed C1-O4, C2-C3
barrier 8 ± 1 kcal/mol   ΔE = -70 ± 1 kcal/mol

COCC=[C:1]=[O:2].[O+](=[CH2:3])[O-:4]>>COC/C=[C:1]1\[O:2][CH2:3]O[O:4]1
formed C1-O4, O2-C3
barrier -4 ± 1 kcal/mol   ΔE = -53 ± 1 kcal/mol

C[O:3][CH2:1]C=[C:2]=O.[O+](=[CH2:4])[O-:5]>>C[O:3][CH2:4]O[O:5][C:2](=O)C=[CH2:1]
broken C1-O3; formed C2-O5, O3-C4
barrier -2 ± 1 kcal/mol   ΔE = -71 ± 1 kcal/mol

COC[CH:1]=[C:2]=O.[O+](=[CH2:3])[O-:4]>>COC[CH:1]1[C:2](=O)[O:4]O[CH2:3]1
formed C1-C3, C2-O4
barrier -1 ± 1 kcal/mol   ΔE = -83 ± 1 kcal/mol

COC[CH:1]=C=O.[O+](=[CH2:2])[O-:3]>>COC[C:1](=C=O)[CH2:2]O[OH:3]
broken C1-H4; formed C1-C2, H4-O3
barrier 3 ± 1 kcal/mol   ΔE = -55 ± 1 kcal/mol

COC[CH:1]=[C:2]=O.[O+](=[CH2:3])[O-:4]>>COC[CH:1]1[C:2](=O)[CH2:3]O[O:4]1
formed C1-O4, C2-C3
barrier 14 ± 1 kcal/mol   ΔE = -65 ± 1 kcal/mol